Calculated reaction energies (electronic energies, gas phase; products apart; machine-learned potential, ±0.7 kcal/mol)

# C=CC(O)OC(=O)CCN
→ NCCC(=O)OC/C=C/O: energy change 4 kcal/mol
→ C=CC=O.NCCC(=O)O: energy change 9 kcal/mol
→ C=C=CO.NCCC(=O)O: energy change 34 kcal/mol
→ C=C[C@H](O)O[C@]1(O)CCN1: energy change 27 kcal/mol
→ C[C@H]1O[C@H]1OC(=O)CCN: energy change 14 kcal/mol
→ C=CC(O)O/C(O)=C\CN: energy change 29 kcal/mol
→ NCCC(=O)CCC(=O)O: energy change -20 kcal/mol
→ C=C.NCCC(=O)OC=O: energy change 18 kcal/mol